Computed reactions, easiest found (gas phase, electronic energies; products apart)

CN/C(=C\F)C(C)P
  CN[C@]1(CF)P[C@@H]1C   Ea = 48.7 ± 0.6 kcal/mol   energy change -2.2 ± 0.6 kcal/mol
  CN[C@H]1[C@@H](C)P[C@@H]1F   Ea = 63.6 ± 2.1 kcal/mol   energy change -2.7 ± 0.6 kcal/mol
  CN[C@]1(CF)C[C@H]1P   Ea = 69.7 ± 0.6 kcal/mol   energy change 7.0 ± 0.6 kcal/mol
  C/N=C1/[C@H](C)[C@@H]1F.P   Ea = 82.3 ± 0.8 kcal/mol   energy change 42.4 ± 0.6 kcal/mol

* * *

COC1CCNC(=O)S1
  COC1CCN=C(O)S1   Ea = 44.0 ± 0.6 kcal/mol   energy change 11.3 ± 0.6 kcal/mol  ([1,3] hydrogen shift)
  COC(S)CCN=C=O   Ea = 58.8 ± 0.6 kcal/mol   energy change 13.0 ± 0.6 kcal/mol
  CO/C=C/CNC(=O)S   Ea = 68.4 ± 0.6 kcal/mol   energy change 16.3 ± 0.6 kcal/mol
  CO.O=C1NCC=CS1   Ea = 72.2 ± 0.6 kcal/mol   energy change 19.1 ± 0.6 kcal/mol  (loss of methanol)
  CO/C=C/CNC(O)=S   Ea = 74.5 ± 0.6 kcal/mol   energy change 18.3 ± 0.6 kcal/mol
  C=CC(OC)SC(N)=O   Ea = 81.3 ± 0.6 kcal/mol   energy change 15.2 ± 0.6 kcal/mol
  COC(CC=N)SC=O   Ea = 93.8 ± 0.6 kcal/mol   energy change 27.5 ± 0.6 kcal/mol
  C=NC(=O)SC(C)OC   Ea = 107.6 ± 0.6 kcal/mol   energy change 25.9 ± 0.6 kcal/mol